Isomers, calculated energies in kJ/mol (gas phase, no zero-point energy; best shapes found; ±2 kJ/mol)

| isomer | energy |
|---|---|
| CC[C@@H]1CNC[C@H]1C | 0 |
| C=NC(C)(CC)CC | 45 |
| C=NCC(CC)CC | 54 |
| C=[NH+][CH-]C(CC)CC | 174 |

---

| isomer | energy |
|---|---|
| C=CN=C=CCNC | 0 |
| CCN=C=C=CNC | 5 |
| C/C=N/C#CCNC | 23 |
| CNCC#CN1CC1 | 117 |
| CN1C/C1=C\N1CC1 | 127 |
| C[NH+]1CC#C[N-]CC1 | 217 |
| CNC/C=[C-]/[N+]1=CC1 | 293 |

---

| isomer | energy |
|---|---|
| N#CC(C=O)(CO)CCN | 0 |
| C/C(OCN)=C(/C#N)CO | 23 |
| N=C1[C@H](N)O[C@@H]2C[C@]12CO | 61 |
| N#C[C@@]1(CO)C[C@H]1OCN | 68 |
| N=C1OC[C@@]12C[C@H]2OCN | 134 |

---

| isomer | energy |
|---|---|
| C=C1CC=CCC(Br)C1 | 0 |
| C#C[C@H]1[C@H](Br)CC[C@@H]1C | 58 |
| C#CCC(Br)CCC=C | 131 |